Easiest reactions found, calculated (gas phase, electronic energies; relative to separate molecules)

product, barrier, reaction energy (kcal/mol)

From C=CC(=O)CC#N.C=[N+](C)[O-]
CN1CC(C(=O)CC#N)CO1	4.7 ± 0.8	-29.9 ± 0.8


From C=[N+](C)[O-].CC(=O)/C=C/c1ccncc1
CC(=O)[C@@H]1CN(C)O[C@H]1c1ccncc1	7.5 ± 1.1	-28.0 ± 1.1
CC(=O)/C=C/[C@@]12C=CN=C[C@@H]1ON(C)C2	29.1 ± 1.1	6.1 ± 1.1
CC(=O)/C=C/c1ccnc(CN(C)O)c1	36.4 ± 1.1	-23.8 ± 1.1


From CC(=O)/C=C\c1ccco1.O=[O+][O-]
CC(=O)[C@@H]1OOO[C@@H]1c1ccco1	10.0 ± 0.6	-49.6 ± 0.6


From CC(=O)/C=C\C1CO1.O=[O+][O-]
CC(=O)[C@@H]1OOO[C@@H]1[C@@H]1CO1	3.5 ± 0.5	-53.1 ± 0.4